Isomers by computed energy, kJ/mol (gas phase, electronic energies; best shapes found)

CC/N=C/C(C)C < CCC/C=N/CC < C=CCCNCC < CCN[C@@H]1C[C@H]1C < CC[NH2+]C1C[C-]1C
0, 6 ± 2, 45 ± 2, 61 ± 2, 351 ± 2

---

CCC1(CC)CC=NO1 < CC[C@@H]1CC=NO[C@@H]1C < C/C=C(/CC)C/C=N/O < CCC1=CCNOC1C < C=NOC(C)C(=C)CC < C/C=C(/CC)CCN=O
0, 21 ± 3, 61 ± 3, 62 ± 3, 102 ± 3, 128 ± 3

---

COC1=CC(=O)C1 < C=C(C=C=O)OC < C=C(C#CO)OC
0, 9 ± 1, 151 ± 1

---

CC1(F)OCCN/C1=C\N ≈ CC1=C(C(N)F)NCCO1 < C=CN/C(=C\N)C(C)(O)F < C/C(F)=C(\C=N)NCCO < C/C(F)=C(/CN)NCC=O < CC1(F)O[CH-]C[NH2+]/C1=C\N
0, 0, 16 ± 3, 59 ± 3, 67 ± 3, 325 ± 3

---

CNC(N)(CF)C(C)=N < C=C(N)C(N)(CF)NC < CN[C@@]1(CF)N[C@]1(C)N
0, 24 ± 3, 63 ± 3

---

CO[C@@]1(Cl)C=C[C@H](C)C1 < C=CCC(Cl)(C=C)OC < C=CCC/C=C(\Cl)OC < C=C[C@@H]1[C@@H](C)[C@@]1(Cl)OC
0, 89 ± 3, 96 ± 3, 113 ± 3